Calculated reactions, lowest barriers found (gas phase, electronic energies; closed-shell steps only; machine-learned potential, ±0.5 kcal/mol)

CC(C)(C)/[O+]=C(\Cl)CC(F)F

| product | barrier (kcal/mol) | reaction energy (kcal/mol) | kind |
|---|---|---|---|
| CC(C)=[O+]C(C)(Cl)CC(F)F | 62.6 | -2.7 | [1,3] shift of a group |

C[C@]1(N)O[C@H]1N

| product | barrier (kcal/mol) | reaction energy (kcal/mol) | kind |
|---|---|---|---|
| CC(=N)C(N)O | 25.0 | -14.8 |  |
| CC(N)(O)C=N | 30.1 | -13.2 |  |